Calculated barriers (gas phase, electronic energies; relative to separate molecules; closed-shell steps only)

C1=CCC=C1.CC#CC1CN1
  CC1=C([C@@H]2CN2)[C@H]2C=C[C@@H]1C2   activation energy 94 ± 3 kJ/mol

C=C1[C@@H](F)C(=N)C2=N[C@@H]12
  [C-]#[N+][C@H]1C(=C)[C@@H](F)C1=N   activation energy 160 ± 3 kJ/mol
  C=C=CF.N=C=C1C=N1   activation energy 312 ± 3 kJ/mol
  C=C(CF)C1N=C1C#N   activation energy 371 ± 3 kJ/mol
  C/C(=C\F)C1N=C1C#N   activation energy 376 ± 3 kJ/mol
  [C-]#[N+]C1=C(N)C(F)C1=C   activation energy 409 ± 3 kJ/mol

CC1(C)C[OH+]1
  CCC(C)=[OH+]   activation energy 147 ± 1 kJ/mol
  C[O+]=C(C)C   activation energy 259 ± 1 kJ/mol
  C.CC1=[O+]C1   activation energy 268 ± 1 kJ/mol

C=C(C)N(CC)/C(F)=C/C
  C=C.C=C(C)/N=C(\F)CC   activation energy 220 ± 3 kJ/mol

Cl.c1coc(C2CN2)c1
  Cl[C@@]1([C@@H]2CN2)C=CCO1   activation energy 97 ± 3 kJ/mol
  Cl[C@@H]1C=C([C@@H]2CN2)OC1   activation energy 107 ± 3 kJ/mol
  Cl[C@@H]1C=C[C@@H]([C@@H]2CN2)O1   activation energy 137 ± 3 kJ/mol
  NC(CCl)c1ccco1   activation energy 144 ± 3 kJ/mol
  Cl[C@@H]1C=CO[C@H]1[C@H]1CN1   activation energy 158 ± 3 kJ/mol

B.c1ccc(CC2CN2)cc1
  [BH3-]C/[NH+]=C/Cc1ccccc1   activation energy 81 ± 3 kJ/mol
  BC(Cc1ccccc1)NC   activation energy 94 ± 3 kJ/mol
  B[C@@H]1C=CCC=C1C[C@@H]1CN1   activation energy 155 ± 3 kJ/mol

CN/C(C(=O)SC)=C(\C)N
  CN/C(C(C)=N)=C(\[O-])[SH+]C   activation energy 200 ± 3 kJ/mol
  CNC(C(C)=N)C(=O)SC   activation energy 273 ± 3 kJ/mol
  C/C(N)=C1/C([O-])=[SH](C)=[N+]1C   activation energy 296 ± 3 kJ/mol
  C=C(N)/C(NC)=C(\O)SC   activation energy 317 ± 3 kJ/mol

CC[C@@H](C)[Si@H](Br)CO
  CC[C@@H](C)[Si@@H](O)CBr   activation energy 188 ± 2 kJ/mol
  CC[C@@H](C)C[Si@@H](O)Br   activation energy 292 ± 3 kJ/mol
  CC[C@@H](C)[Si@H](Br)OC   activation energy 322 ± 2 kJ/mol
  Br.CC/C(C)=[SiH]\CO   activation energy 346 ± 2 kJ/mol

C#C[C@@](Cl)(Br)[C@@H]1CCO1
  ClC(=C=CBr)C1CCO1   activation energy 197 ± 9 kJ/mol
  C#C[C@]1(Cl)OCC[C@H]1Br   activation energy 206 ± 3 kJ/mol
  Cl[C@@]1(Br)C2=COCC[C@H]21   activation energy 239 ± 3 kJ/mol
  C1=COC1.C=C=C(Cl)Br   activation energy 260 ± 3 kJ/mol
  C#CC(Cl)(Br)C=O.C=C   activation energy 272 ± 3 kJ/mol
  C#CC(Cl)(Br)C=C.C=O   activation energy 310 ± 3 kJ/mol
  C#C[C@@](Cl)(Br)[C@@H](O)C=C   activation energy 383 ± 3 kJ/mol
  C#C[C@@H]1CCO[C@]1(Cl)Br   activation energy 415 ± 3 kJ/mol
  C#CC(Cl)(Br)/C=C\CO   activation energy 418 ± 3 kJ/mol

C=P.O=CC1CN1
  C=[PH]1OC1C1CN1   activation energy 108 ± 2 kJ/mol
  C=P[C@@H](O)[C@@H]1CN1   activation energy 151 ± 2 kJ/mol
  PCO/C=C1\CN1   activation energy 192 ± 2 kJ/mol

CN(C)C1CN1.CP(C)C
  CN(C)C(N)CCP(C)C   activation energy 350 ± 9 kJ/mol

CCOC1=C(OC)CCC1
  C=C.COC1CCCC1=O   activation energy 200 ± 2 kJ/mol
  C=C.COC1=C(O)CCC1   activation energy 282 ± 2 kJ/mol
  CCCOC1=C(O)CCC1   activation energy 387 ± 9 kJ/mol
  CC[O+](C)C1=C([O-])CCC1   activation energy 391 ± 2 kJ/mol